Isomers by computed energy, eV (electronic energies, gas phase; best shapes found; ±0.03 eV)

isomer,energy
C/C=C1\CCN/C(=C\O)C1,0.00
CC[C@]12CCN[C@@]1(C=O)C2,0.07
C=N/C(=C\O)C/C(C)=C/C,0.47

isomer,energy
C#CC(O)OC(=O)F,0.00
O=C(F)OC=C=CO,0.14
O=C(F)OC1=CC1O,0.97